Lowest calculated barriers found (electronic energies, gas phase; relative to separate molecules; products apart, ions in contact; closed-shell steps only)

Reactant: C=NC(=S)N=S.CC1(C)SC1N
Product: C=N/C(S)=N/SC[C@@]1(C)S[C@@H]1N
Barrier: 19.4 ± 2.2 kcal/mol
Reaction energy: -42.7 ± 2.2 kcal/mol

Reactant: CC/C(N)=C(\C#CF)CC
Product: C/C=C(\N)C(=C=CF)CC
Barrier: 39.3 ± 0.7 kcal/mol
Reaction energy: -13.5 ± 0.7 kcal/mol

Reactant: CC/C(N)=C(\C#CF)CC
Product: CCC(=C=CF)C1(N)CC1
Barrier: 50.2 ± 0.7 kcal/mol
Reaction energy: +0.3 ± 0.7 kcal/mol

Reactant: CC/C(N)=C(\C#CF)CC
Product: CCC1=C=C(F)CCC1N
Barrier: 89.6 ± 0.7 kcal/mol
Reaction energy: -3.8 ± 0.7 kcal/mol

Reactant: C=C(Br)OC1=C(C)C1
Product: CC#CCCC(=O)Br
Barrier: 37.9 ± 0.6 kcal/mol
Reaction energy: -52.5 ± 0.6 kcal/mol

Reactant: C=C(Br)OC1=C(C)C1
Product: C=C1C[C@@]12O[C@]2(C)Br
Barrier: 51.8 ± 0.6 kcal/mol
Reaction energy: -7.3 ± 0.6 kcal/mol

Reactant: C=C(Br)OC1=C(C)C1
Product: CC1=C(CC(=O)Br)C1
Barrier: 60.8 ± 0.6 kcal/mol
Reaction energy: -33.2 ± 0.6 kcal/mol

Reactant: C=C(Br)OC1=C(C)C1
Product: CC(=O)Br.CC1=C=C1
Barrier: 61.0 ± 0.6 kcal/mol
Reaction energy: +10.8 ± 0.6 kcal/mol

Reactant: C=C(Br)OC1=C(C)C1
Product: C#CBr.CC1CC1=O
Barrier: 62.3 ± 0.6 kcal/mol
Reaction energy: +15.2 ± 0.6 kcal/mol

Reactant: C=C(Br)OC1=C(C)C1
Product: Br.C#COC1=C(C)C1
Barrier: 64.3 ± 0.6 kcal/mol
Reaction energy: +42.4 ± 0.6 kcal/mol

Reactant: C=C(Br)OC1=C(C)C1
Product: C=C1CC1=O.C=CBr
Barrier: 69.6 ± 0.6 kcal/mol
Reaction energy: +5.7 ± 0.6 kcal/mol

Reactant: C=NCC1SC(N)=C1C
Product: C=NC/C=C(\C)C(N)=S
Barrier: 23.1 ± 0.6 kcal/mol
Reaction energy: -12.1 ± 0.6 kcal/mol

Reactant: C=NCC1SC(N)=C1C
Product: C=NC/C=C(/C)C(N)=S
Barrier: 27.1 ± 0.6 kcal/mol
Reaction energy: -15.2 ± 0.6 kcal/mol

Reactant: C=NCC1SC(N)=C1C
Product: C=NCC1(N)SC=C1C
Barrier: 51.1 ± 0.7 kcal/mol
Reaction energy: +4.7 ± 0.6 kcal/mol

Reactant: C=NCC1SC(N)=C1C
Product: C=NCC([S-])C(C)=C=[NH2+]
Barrier: 56.4 ± 0.6 kcal/mol
Reaction energy: +47.3 ± 0.6 kcal/mol

Reactant: CCC(C)(/C=C1/C[SiH2]1)N=C=O
Product: CCC1(C)C=C2C[SiH2]OC2=N1
Barrier: 17.6 ± 0.8 kcal/mol
Reaction energy: -58.1 ± 0.8 kcal/mol

Reactant: CCC(C)(/C=C1/C[SiH2]1)N=C=O
Product: C/C=C(C)/C=C1/C[SiH2]1.N#CO
Barrier: 54.8 ± 0.8 kcal/mol
Reaction energy: +40.3 ± 0.8 kcal/mol

Reactant: CCC(C)(/C=C1/C[SiH2]1)N=C=O
Product: C=C.CC(/C=C1/C[SiH2]1)=N/C=O
Barrier: 75.7 ± 0.8 kcal/mol
Reaction energy: +41.4 ± 0.8 kcal/mol

Reactant: CNSCNC(C)C
Product: CNCSNC(C)C
Barrier: 80.7 ± 0.9 kcal/mol
Reaction energy: +1.4 ± 0.6 kcal/mol

Reactant: CNSCNC(C)C
Product: C.C=CNCSNC
Barrier: 109.8 ± 0.6 kcal/mol
Reaction energy: +19.3 ± 0.6 kcal/mol

Reactant: CC(=S)C1=C(C)CO[SiH2]1
Product: C=C1CO[SiH2]/C1=C(\C)S
Barrier: 29.4 ± 0.6 kcal/mol
Reaction energy: +8.7 ± 0.6 kcal/mol

Reactant: CC(=S)C1=C(C)CO[SiH2]1
Product: C/C([S-])=C1\[SiH2][O+]=CC1C
Barrier: 52.2 ± 0.6 kcal/mol
Reaction energy: +41.8 ± 0.6 kcal/mol

Reactant: CC(=S)C1=C(C)CO[SiH2]1
Product: C=C1CO[SiH2][C@@]12S[C@@H]2C
Barrier: 66.2 ± 2.1 kcal/mol
Reaction energy: +10.0 ± 0.6 kcal/mol

Reactant: CC(=S)C1=C(C)CO[SiH2]1
Product: CC1CO[SiH2]/C1=C1/CS1
Barrier: 72.3 ± 0.7 kcal/mol
Reaction energy: +16.9 ± 0.6 kcal/mol

Reactant: CC(=S)C1=C(C)CO[SiH2]1
Product: C=C1S[C@@]12[SiH2]OC[C@@H]2C
Barrier: 75.0 ± 2.1 kcal/mol
Reaction energy: +15.9 ± 0.6 kcal/mol

Reactant: CC(=S)C1=C(C)CO[SiH2]1
Product: C.C=C1CO[SiH2]C1=C=S
Barrier: 82.8 ± 0.6 kcal/mol
Reaction energy: +25.4 ± 0.6 kcal/mol

Reactant: CC(C=O)=C1CC(NOCl)C1
Product: CC(C=O)=C1CC([NH+]=O)C1.[Cl-]
Barrier: 13.0 ± 2.1 kcal/mol
Reaction energy: -7.9 ± 0.8 kcal/mol

Reactant: CC(C=O)=C1CC(NOCl)C1
Product: CC(C=O)=C1CC([NH+]([O-])Cl)C1
Barrier: 16.2 ± 2.1 kcal/mol
Reaction energy: -9.2 ± 0.8 kcal/mol